Calculated start, saddle point and product (gas phase, electronic energies; machine-learned potential, ±0.6 kcal/mol)

NC(N)NC1CNOC1 → N.N/C=N/C1CNOC1 (loss of ammonia)

21
reactant, positions in Å
N -1.9 0.6 2.0
C -1.3 0.7 0.6
N -2.1 0.2 -0.5
N -0.1 0.0 0.7
C 0.9 0.4 -0.4
C 0.8 -0.6 -1.5
N 1.6 -1.7 -1.2
O 2.8 -1.0 -0.7
C 2.3 0.0 0.1
H -2.1 -0.4 2.1
H -2.8 1.1 2.0
H -1.2 1.8 0.5
H -3.0 0.7 -0.6
H -2.3 -0.7 -0.3
H 0.3 0.3 1.6
H 0.8 1.4 -0.7
H 1.1 -0.1 -2.5
H -0.3 -1.0 -1.7
H 1.2 -2.2 -0.4
H 2.3 -0.3 1.2
H 3.0 0.9 -0.0

21
transition state, 53.9 kcal/mol above the reactant
N -1.7 0.5 2.0
C -1.4 0.6 0.4
N -2.2 -0.2 -0.4
N -0.1 0.1 0.6
C 0.9 0.4 -0.4
C 0.9 -0.5 -1.7
N 1.7 -1.6 -1.3
O 2.9 -0.9 -0.7
C 2.3 0.1 0.1
H -2.4 -0.2 2.2
H -1.9 1.4 2.4
H -1.5 1.7 0.2
H -3.2 0.1 -0.4
H -2.1 -1.2 -0.3
H -0.6 0.2 2.0
H 0.8 1.5 -0.7
H 1.3 0.0 -2.5
H -0.1 -0.8 -1.9
H 1.3 -2.1 -0.5
H 2.2 -0.2 1.2
H 3.0 1.0 0.0

21
product, -2.4 kcal/mol relative to the reactant
N -3.0 0.9 3.4
C -0.7 -0.1 0.4
N -1.6 -0.8 1.2
N 0.2 -0.6 -0.3
C 1.0 0.3 -1.1
C 1.0 -0.2 -2.6
N 2.1 -1.1 -2.7
O 3.1 -0.5 -1.9
C 2.5 0.1 -0.8
H -4.0 0.8 3.3
H -2.9 1.9 3.2
H -0.8 1.0 0.5
H -2.0 -0.3 1.9
H -1.4 -1.7 1.3
H -2.8 0.7 4.3
H 0.7 1.3 -1.0
H 1.2 0.7 -3.3
H 0.1 -0.7 -2.9
H 1.9 -1.9 -2.1
H 2.6 -0.6 0.1
H 3.0 1.0 -0.5

Changing bonds at start, saddle and product (Å; atoms numbered as listed): N1–C2 1.45, 1.57, 3.88; N4–H15 1.01, 1.48, 5.66; N1–H15 2.31, 1.16, 1.01